Computed reactions and barriers (electronic energies, gas phase; relative to the pair in contact; products in contact; machine-learned potential)

reactant: COc1ccc(CC(=O)C=[CH2:1])cc1.C[O-:2]
product: COc1ccc(C/C([O-])=C/[CH2:1][O:2]C)cc1
bonds: formed C1-O2
reaction energy: -29.1 ± 0.6 kcal/mol
barrier: 3.9 ± 0.6 kcal/mol

reactant: CC(=O)/C=[CH:1]/C#N.[BH4-:2]
product: C/C([O-])=C/[CH2:1]C#N.[BH3:2]
bonds: broken B2-H3; formed C1-H3
reaction energy: 7.2 ± 0.6 kcal/mol
barrier: 14.1 ± 0.6 kcal/mol

reactant: C=CC(=O)[CH2:1]C1CC1.C[S-:2]
product: C=C/C([O-])=[CH:1]/C1CC1.C[SH:2]
bonds: broken C1-H3; formed H3-S2
reaction energy: 3.1 ± 0.7 kcal/mol
barrier: 12.9 ± 0.7 kcal/mol

reactant: O=C(C=[CH2:1])CC1CC1.[S-][CH3:2]
product: S=[CH2:2].[O-]/C(=C\[CH3:1])CC1CC1
bonds: broken C2-H3; formed C1-H3
reaction energy: 11.9 ± 0.7 kcal/mol
barrier: 20.0 ± 0.7 kcal/mol

reactant: C=CC(=O)C[CH:1]1C[CH2:2]1.C[S-:3]
product: C=CC(=O)C[CH-:1]C[CH2:2][S:3]C
bonds: broken C1-C2; formed C2-S3
reaction energy: 20.6 ± 0.7 kcal/mol
barrier: 40.1 ± 0.7 kcal/mol

reactant: C=C[C:1](=O)[CH2:2]C1CC1.[CH3:3][S-:4]
product: C1CC1[CH2:2][S-:4].C=C[C:1](=O)[CH3:3]
bonds: broken C1-C2, C3-S4; formed C1-C3, C2-S4
reaction energy: -2.3 ± 0.7 kcal/mol
barrier: 59.8 ± 0.7 kcal/mol

reactant: CC(=O)/C=[CH:1]/C.N#[C-:2]
product: C/C([O-])=C\[CH:1](C)[C:2]#N
bonds: formed C1-C2
reaction energy: -2.5 ± 0.6 kcal/mol
barrier: 14.1 ± 0.6 kcal/mol

reactant: CC(=O)/C=C/[CH3:1].N#[C-:2]
product: C/C([O-])=C/C=[CH2:1].N#[CH:2]
bonds: broken C1-H3; formed H3-C2
reaction energy: 7.4 ± 0.6 kcal/mol
barrier: 20.4 ± 0.6 kcal/mol

reactant: C/C=C/C(=O)[CH3:1].N#[C-:2]
product: C/C=C/C([O-])=[CH2:1].N#[CH:2]
bonds: broken C1-H3; formed H3-C2
reaction energy: 10.2 ± 0.6 kcal/mol
barrier: 21.5 ± 0.6 kcal/mol

reactant: C/C=[CH:1]/C(C)=O.N#[C-:2]
product: C[CH-][CH:1](C(C)=O)[C:2]#N
bonds: formed C1-C2
reaction energy: 30.2 ± 0.6 kcal/mol
barrier: 32.9 ± 0.6 kcal/mol

reactant: CC(=O)/C=[CH:1]/[CH3:2].N#[C-:3]
product: CC(=O)C=[CH-:1].N#[C:3][CH3:2]
bonds: broken C1-C2; formed C2-C3
reaction energy: 36.5 ± 0.6 kcal/mol
barrier: 108.6 ± 0.6 kcal/mol

reactant: N#[C-:2].O=C(C=[CH2:1])Cc1cccs1
product: N#[C:2][CH2:1]/C=C(\[O-])Cc1cccs1
bonds: formed C1-C2
reaction energy: -16.9 ± 0.8 kcal/mol
barrier: 14.0 ± 0.8 kcal/mol

reactant: O=C(C=[CH2:1])Cc1cccs1.[C-]#[N:2]
product: [C-]#[N+:2][CH2:1]/C=C(\[O-])Cc1cccs1
bonds: formed C1-N2
reaction energy: 6.5 ± 0.8 kcal/mol
barrier: 19.3 ± 0.8 kcal/mol

reactant: C=[CH:1]C(=O)Cc1cccs1.N#[C-:2]
product: C=[C:1]=C([O-])Cc1cccs1.N#[CH:2]
bonds: broken C1-H3; formed H3-C2
reaction energy: 25.1 ± 0.8 kcal/mol
barrier: 26.7 ± 0.8 kcal/mol

reactant: C=[CH:1]C(=O)Cc1cccs1.N#[C-:2]
product: [CH2-][CH:1](C(=O)Cc1cccs1)[C:2]#N
bonds: formed C1-C2
reaction energy: 24.9 ± 0.9 kcal/mol
barrier: 35.2 ± 0.9 kcal/mol

reactant: C=CC(=O)Cc1c[cH:1]cs1.N#[C-:2]
product: C=CC(=O)CC1=C[CH:1]([C:2]#N)[CH-]S1
bonds: formed C1-C2
reaction energy: 36.5 ± 0.8 kcal/mol
barrier: 39.9 ± 0.8 kcal/mol

reactant: C=[CH:1]C(=O)COC.[OH-:2]
product: C=[C:1]=C([O-])COC.[OH2:2]
bonds: broken C1-H3; formed H3-O2
reaction energy: -0.4 ± 0.3 kcal/mol
barrier: 8.4 ± 0.3 kcal/mol

reactant: COCC(=O)C=[CH2:1].[OH-:2]
product: COCC(=O)C=[CH-:1].[OH2:2]
bonds: broken C1-H3; formed H3-O2
reaction energy: 8.2 ± 0.4 kcal/mol
barrier: 10.8 ± 0.4 kcal/mol